Lowest calculated barriers found (gas phase, electronic energies; products apart, ions in contact; closed-shell steps only; from a machine-learned potential)

{
  "reactant": "FCC1=NC1Br",
  "reactions_kj_mol": [
    {
      "product": "Br.F/C=C1C=N/1",
      "barrier": 205,
      "reaction_energy": 140,
      "error": 2,
      "type": "loss of hydrogen bromide"
    }
  ]
}

---

{
  "reactant": "CC(F)(F)C1(C)CN1",
  "reactions_kj_mol": [
    {
      "product": "CC(C=N)C(C)(F)F",
      "barrier": 266,
      "reaction_energy": -60,
      "error": 9
    },
    {
      "product": "C=C(F)C1(C)CN1.F",
      "barrier": 266,
      "reaction_energy": 101,
      "error": 2,
      "type": "loss of hydrogen fluoride"
    },
    {
      "product": "C/N=C(\\C)C(C)(F)F",
      "barrier": 284,
      "reaction_energy": -39,
      "error": 2
    },
    {
      "product": "C=C(CN)C(C)(F)F",
      "barrier": 293,
      "reaction_energy": -25,
      "error": 2
    },
    {
      "product": "C=NC(C)C(C)(F)F",
      "barrier": 314,
      "reaction_energy": -30,
      "error": 2
    },
    {
      "product": "C.CC(F)(F)C1=NC1",
      "barrier": 428,
      "reaction_energy": 138,
      "error": 9,
      "type": "loss of methane"
    }
  ]
}

---

{
  "reactant": "C=CC(C)(CCl)CCO",
  "reactions_kj_mol": [
    {
      "product": "C[C@@H]1OCC[C@@]1(C)CCl",
      "barrier": 222,
      "reaction_energy": -57,
      "error": 3
    },
    {
      "product": "C[C@@H]1OCC[C@]1(C)CCl",
      "barrier": 238,
      "reaction_energy": -59,
      "error": 3
    },
    {
      "product": "CC1(CCl)CCOCC1",
      "barrier": 281,
      "reaction_energy": -60,
      "error": 3
    },
    {
      "product": "C[C@@]1(CCl)CCC[C@H]1O",
      "barrier": 375,
      "reaction_energy": -82,
      "error": 9
    },
    {
      "product": "C=CC(C)(C)CCl.C=O",
      "barrier": 386,
      "reaction_energy": 73,
      "error": 3,
      "type": "loss of formaldehyde"
    },
    {
      "product": "C[C@@H]1[C@@H](O)C[C@]1(C)CCl",
      "barrier": 419,
      "reaction_energy": -13,
      "error": 3
    }
  ]
}

---

{
  "reactant": "C=C(CC)ONSN=S",
  "reactions_kj_mol": [
    {
      "product": "CCC(=O)CS(=N)#[N+][S-]",
      "barrier": 58,
      "reaction_energy": -69,
      "error": 9,
      "type": "[2,3] sigmatropic shift"
    },
    {
      "product": "C=C([O-])CC.N=[S+]N=S",
      "barrier": 80,
      "reaction_energy": 39,
      "error": 9,
      "type": "dissociation"
    },
    {
      "product": "C/C=C1/CSNSNO1",
      "barrier": 124,
      "reaction_energy": -73,
      "error": 3
    }
  ]
}

---

{
  "reactant": "CC[C@]1(F)[C@@H]2[C@@H](F)[C@H]21",
  "reactions_kj_mol": [
    {
      "product": "CCC1=C[C@@H](F)[C@H]1F",
      "barrier": 236,
      "reaction_energy": -61,
      "error": 3
    },
    {
      "product": "CC[C@@]1(F)C=C[C@@H]1F",
      "barrier": 239,
      "reaction_energy": -62,
      "error": 2
    },
    {
      "product": "C[C@]1(CF)[C@@H]2[C@@H](F)[C@H]21",
      "barrier": 426,
      "reaction_energy": 41,
      "error": 2
    }
  ]
}

---

{
  "reactant": "CC(=O)[C@@H](C)[C@@](N)(O)CO",
  "reactions_kj_mol": [
    {
      "product": "CC(=O)C(C)C(=O)CO.N",
      "barrier": 165,
      "reaction_energy": 47,
      "error": 3,
      "type": "loss of ammonia"
    },
    {
      "product": "CC(=O)C(C)C(=N)CO.O",
      "barrier": 276,
      "reaction_energy": 61,
      "error": 3,
      "type": "loss of water"
    }
  ]
}

---

{
  "reactant": "CC(Cl)(/N=C\\O)ON",
  "reactions_kj_mol": [
    {
      "product": "C/C(Cl)=N\\C=O.NO",
      "barrier": 117,
      "reaction_energy": 67,
      "error": 2
    }
  ]
}

---

{
  "reactant": "BCSN(SC)C(C)Cl",
  "reactions_kj_mol": [
    {
      "product": "BCSN(C=C)SC.Cl",
      "barrier": 118,
      "reaction_energy": 70,
      "error": 3,
      "type": "loss of hydrogen chloride"
    },
    {
      "product": "CSNC(C)Cl.[BH2-]1C=[S+]1",
      "barrier": 190,
      "reaction_energy": 51,
      "error": 3
    },
    {
      "product": "BCSNC(C)Cl.C=S",
      "barrier": 245,
      "reaction_energy": 77,
      "error": 3
    }
  ]
}